Calculated reactions, lowest barriers found (gas phase, no zero-point energy; products apart; closed-shell steps only)

CC(C)OC(=O)COC(F)(F)F

| product | reaction energy (kcal/mol) | barrier (kcal/mol) |
|---|---|---|
| C=CC.O=C(O)COC(F)(F)F | 19.9 ± 0.8 | 51.2 ± 0.8 |
| CC(C)O/C(O)=C\OC(F)(F)F | 27.9 ± 0.8 | 72.8 ± 0.8 |
| CC(C)OC(=O)CF.O=C(F)F | 11.8 ± 0.8 | 81.7 ± 0.8 |
| CC(C)O.O=C=COC(F)(F)F | 53.1 ± 0.8 | 82.7 ± 0.8 |
| CC(C)OCC(=O)OC(F)(F)F | 8.7 ± 0.8 | 86.2 ± 0.8 |

* * *

CC(C)OC(=O)CC(N)=O

| product | reaction energy (kcal/mol) | barrier (kcal/mol) |
|---|---|---|
| CC(C)OC(=O)CC(=N)O | 13.0 ± 0.7 | 47.0 ± 0.7 |
| C=CC.NC(=O)CC(=O)O | 19.7 ± 0.7 | 50.7 ± 0.7 |
| C=C(O)OC(C)C.N=C=O | 42.8 ± 0.7 | 52.8 ± 0.7 |
| CC(C)OC1(O)CC(=O)N1 | 31.3 ± 0.7 | 56.5 ± 0.7 |
| CC(C)OC(=O)/C=C(\N)O | 11.9 ± 0.7 | 57.1 ± 0.7 |
| CC(C)O/C(O)=C/C(N)=O | 10.7 ± 0.7 | 67.5 ± 0.7 |

* * *

CC(C)OC(=O)CCCl

| product | reaction energy (kcal/mol) | barrier (kcal/mol) |
|---|---|---|
| C=CC.O=C(O)CCCl | 19.3 ± 0.6 | 51.8 ± 0.6 |
| C=CC(=O)OC(C)C.Cl | 18.2 ± 0.6 | 60.6 ± 0.6 |
| CC(C)O/C(O)=C\CCl | 26.1 ± 0.6 | 72.0 ± 0.6 |
| CC(C)O.O=C=CCCl | 42.6 ± 0.6 | 75.8 ± 0.6 |
| CC(C)O/C(O)=C/CCl | 24.7 ± 0.6 | 76.5 ± 0.6 |
| CC(C)=O.O[C]CCCl | 81.7 ± 0.6 | 106.8 ± 0.6 |

* * *

CC(C)OC(=O)CB(O)O

| product | reaction energy (kcal/mol) | barrier (kcal/mol) |
|---|---|---|
| CC(C)OC1(O)CB(O)O1 | 34.6 ± 0.7 | 51.2 ± 0.7 |
| C=CC.O=C(O)CB(O)O | 21.4 ± 0.7 | 53.6 ± 0.7 |
| CC(C)O/C(O)=C/B(O)O | 18.8 ± 0.7 | 70.3 ± 0.7 |
| CC(=O)OC(C)C.O=BO | 29.7 ± 0.7 | 72.0 ± 0.7 |
| CC(C)CB(O)O.O=C=O | -3.6 ± 0.7 | 102.6 ± 0.7 |
| CC(C)OCB(O)O.[C-]#[O+] | 34.6 ± 0.7 | 112.1 ± 0.7 |

* * *

COCC(=O)OC(C)CCN

| product | reaction energy (kcal/mol) | barrier (kcal/mol) |
|---|---|---|
| COCC(=O)NCCC(C)O | -8.7 ± 0.8 | 41.2 ± 0.8 |
| C/C=C/CN.COCC(=O)O | 16.7 ± 0.8 | 67.0 ± 0.8 |
| C=CC(C)OC(=O)COC.N | 15.4 ± 0.8 | 72.3 ± 0.8 |
| C.CC(CCN)OC(=O)C=O | 3.5 ± 0.8 | 89.3 ± 2.1 |
| C=N.COCC(=O)OC(C)C | 20.4 ± 0.8 | 107.5 ± 0.8 |

* * *

COCCC(=O)OC(C)CC(=O)OC

| product | reaction energy (kcal/mol) | barrier (kcal/mol) |
|---|---|---|
| C=CCC(=O)OC.COCCC(=O)O | 19.8 ± 0.6 | 55.1 ± 0.6 |
| C=CC(=O)OC(C)CC(=O)OC.CO | 16.8 ± 0.6 | 60.1 ± 0.6 |
| C=O.CCC(=O)OC(C)CC(=O)OC | 8.6 ± 0.6 | 118.8 ± 2.1 |

* * *

CC(C)OC(=O)CC=O

| product | reaction energy (kcal/mol) | barrier (kcal/mol) |
|---|---|---|
| C=CC.O=CCC(=O)O | 19.6 ± 0.4 | 51.1 ± 0.4 |
| CC(C)OC(=O)/C=C\O | -4.4 ± 0.4 | 61.1 ± 0.4 |
| CC(C)O/C(O)=C/C=O | 19.3 ± 0.4 | 62.1 ± 0.4 |
| CC(C)OC(=O)/C=C/O | 2.9 ± 0.4 | 62.4 ± 0.4 |
| CC(C)O.O=C=CC=O | 33.5 ± 0.4 | 68.5 ± 0.4 |

* * *

CC(C)CC(C)OC(=O)CCl

| product | reaction energy (kcal/mol) | barrier (kcal/mol) |
|---|---|---|
| C=CCC(C)C.O=C(O)CCl | 19.9 ± 0.8 | 50.4 ± 0.8 |
| CC(C)CC(C)O/C(O)=C\Cl | 28.1 ± 0.8 | 70.3 ± 0.8 |
| CC(C)CC(C)O.O=C=CCl | 46.7 ± 0.8 | 80.5 ± 0.8 |
| CC(C)CC(C)OCCl.[C-]#[O+] | 21.4 ± 0.8 | 110.0 ± 0.8 |

* * *

CC(CC=O)OC(=O)CBr

| product | reaction energy (kcal/mol) | barrier (kcal/mol) |
|---|---|---|
| C[C@@H]1C=CO[C@](O)(CBr)O1 | 10.1 ± 0.7 | 44.3 ± 0.7 |
| C/C=C\C=O.O=C(O)CBr | 16.5 ± 0.7 | 45.5 ± 0.7 |
| C=CCC=O.O=C(O)CBr | 20.4 ± 0.7 | 52.2 ± 0.7 |
| C/C=C/C=O.O=C(O)CBr | 13.9 ± 0.7 | 63.4 ± 0.7 |
| C=CO.C=COC(=O)CBr | 36.7 ± 0.7 | 64.1 ± 0.7 |
| CC(CC=O)O/C(O)=C\Br | 25.3 ± 0.7 | 71.9 ± 0.7 |
| CC(/C=C\O)OC(=O)CBr | 8.9 ± 0.7 | 71.9 ± 0.7 |

* * *

C=CCCC(=O)OC(C)C

| product | reaction energy (kcal/mol) | barrier (kcal/mol) |
|---|---|---|
| C=CC.C=CCCC(=O)O | 19.0 ± 0.4 | 52.2 ± 0.4 |
| C=CCOC(=C)OC(C)C | 37.2 ± 0.4 | 59.4 ± 0.4 |
| CC(C)OC1=CCC(C)O1 | 14.6 ± 0.4 | 78.3 ± 0.4 |
| C=CC=C.CC(C)OC=O | 26.3 ± 0.4 | 100.1 ± 0.5 |
| C=CCC[C]O.CC(C)=O | 81.6 ± 0.4 | 106.3 ± 0.4 |

* * *

CC(C)OC(=O)CCC#N

| product | reaction energy (kcal/mol) | barrier (kcal/mol) |
|---|---|---|
| C=CC.N#CCCC(=O)O | 19.5 ± 0.7 | 51.0 ± 0.7 |
| CC(C)O/C(O)=C\CC#N | 27.3 ± 0.7 | 72.1 ± 0.7 |
| CC(C)O.N#CCC=C=O | 44.9 ± 0.7 | 82.9 ± 0.7 |
| CC(C)OC(=O)CC=C=N | 27.9 ± 0.7 | 94.8 ± 0.7 |
| CC(=O)CCC#N.CC=O | 26.3 ± 0.7 | 96.1 ± 0.7 |
| CC(C)OC(=O)C1CC1=N | 38.6 ± 0.7 | 100.9 ± 2.1 |
| C=CC(=O)OC(C)C.[C-]#[NH+] | 45.8 ± 0.7 | 104.5 ± 0.7 |

* * *

CC(=O)OC(C)COc1ccccc1

| product | reaction energy (kcal/mol) | barrier (kcal/mol) |
|---|---|---|
| C/C=C/Oc1ccccc1.CC(=O)O | 16.1 ± 0.6 | 54.0 ± 0.6 |
| CC(=O)OC(C)C=O.c1ccccc1 | 10.1 ± 0.6 | 107.0 ± 0.8 |